Calculated reactions and barriers (gas phase, electronic energies; from a machine-learned potential, ±2 kJ/mol)

C1CC(=[NH:1])C2=C1[NH:2]2 → C1CC2=[N:2]C2=C1[NH2:1] ([1,5] hydrogen shift): broken N2–H3; formed N1–H3; barrier 220 kJ/mol; ΔE -16 kJ/mol